Lowest calculated barriers found (electronic energies, gas phase; products apart; closed-shell steps only; ±0.7 kcal/mol)

**NC(=O)[C@H]1C(=O)OC[C@@H]1CC(=O)O**

| product | barrier (kcal/mol) | reaction energy (kcal/mol) |
|---|---|---|
| N=C=O.O=C(O)CC1C=C(O)OC1 | 51.4 | 43.8 |
| NC(=O)[C@@H](C=O)[C@H](C=O)CC(=O)O | 88.2 | 25.9 |
| N=C=O.O=C(O)CC1COC(=O)C1 | 89.7 | 20.2 |
| O=C(O)C[C@H]1CO[C@@]2(O)NC(=O)[C@H]12 | 93.5 | 69.5 |

**CC(=N)[C@H]1NCN=C[C@H]1C**

| product | barrier (kcal/mol) | reaction energy (kcal/mol) |
|---|---|---|
| CC(=N)C1[NH2+]C[N-]C=C1C | 69.0 | 33.7 |
| C=C(N)[C@H]1NCN=C[C@H]1C | 72.8 | 4.8 |
| CC#N.CC1C=NCNC1 | 105.0 | 8.1 |

**O=C1OC[C@H](O)[C@@H]1[SiH3]**

| product | barrier (kcal/mol) | reaction energy (kcal/mol) |
|---|---|---|
| O=C1C=CCO1.O[SiH3] | 32.3 | -10.4 |
| O=C=CC(CO)O[SiH3] | 57.0 | 8.7 |
| O=CCO/C(O)=C/[SiH3] | 61.7 | 29.7 |
| OC1=C([SiH3])C(O)CO1 | 71.6 | 16.1 |
| O.O=C1OC=CC1[SiH3] | 72.2 | 11.0 |
| O=C=C([SiH3])C(O)CO | 75.8 | 23.0 |
| O=C[C@H](O)[C@H]([SiH3])C=O | 79.5 | 19.8 |

**NC#C/C(F)=C(\CF)ON**

| product | barrier (kcal/mol) | reaction energy (kcal/mol) |
|---|---|---|
| C=C(ON)C(F)=C=C=N.F | 38.6 | 7.0 |
| N=C=C=C(F)C(CF)ON | 66.5 | -0.2 |